Calculated reaction energies (gas phase, no zero-point energy; relative to separate molecules; products apart, ions in contact; closed-shell steps only; machine-learned potential)

reactant: NC/[C:1](CCNO)=C(\O)[SH:2]
product: NC[CH:1](CCNO)C(O)=[S:2]
bonds: broken S2-H3; formed C1-H3
reaction energy: -11.1 ± 0.7 kcal/mol

reactant: NC/C(CCNO)=[C:1](\[OH:2])[SH:3]
product: NCC(CCNO)=[C:1]=[O:2].[SH2:3]
bonds: broken C1-S3, O2-H4; formed S3-H4
reaction energy: 19.5 ± 0.7 kcal/mol

reactant: NC/[C:1](CCNO)=C(/S)[OH:2]
product: NC[CH:1](CCNO)C(S)=[O:2]
bonds: broken O2-H3; formed C1-H3
reaction energy: -13.0 ± 0.7 kcal/mol

reactant: NC/C(=C(\O)S)[CH2:1]C[NH:2][OH:3]
product: NC/C(C(O)=[SH+])=[CH:1]\C[NH2:2].[OH-:3]
bonds: broken C1-H4, N2-O3; formed N2-H4
reaction energy: 51.5 ± 2.2 kcal/mol

reactant: C[N:3](/C(Cl)=[C:4](\C)C=O)[CH2:2][CH3:1]
product: C/[N:3]=C(\Cl)[CH:4](C)C=O.[CH2:1]=[CH2:2]
bonds: broken C1-H5, C2-N3; formed C4-H5
reaction energy: 16.5 ± 0.7 kcal/mol

reactant: C/C(C=O)=C(/Cl)[N:3](C)[CH2:2][CH3:1]
product: C/C(C=O)=C(/Cl)[NH:3]C.[CH2:1]=[CH2:2]
bonds: broken C1-H4, C2-N3; formed N3-H4
reaction energy: 18.5 ± 0.7 kcal/mol

reactant: C/C(C=[O:2])=C(/Cl)N(C)[CH2:1]C
product: CC(=C\[OH:2])/C(Cl)=[N+](/C)[CH-:1]C
bonds: broken C1-H3; formed O2-H3
reaction energy: 39.0 ± 0.7 kcal/mol

reactant: C=C(SC)[CH:1]=[S:2].CNC(C)[PH:3]N
product: C=C(SC)[CH2:1][S:2][P:3](N)C(C)NC
bonds: broken P3-H4; formed C1-H4, S2-P3
reaction energy: -34.5 ± 0.8 kcal/mol

reactant: CNC(PN)[CH3:3].CSC(C=[S:2])=[CH2:1]
product: CNC(PN)[CH2:3][S:2]/C=C(/SC)[CH3:1]
bonds: broken C3-H4; formed C1-H4, S2-C3
reaction energy: -20.5 ± 0.8 kcal/mol

reactant: C=[C:1](SC)[CH:2]=S.CC(PN)[NH:3]C
product: C=[CH:1]SC.CC(PN)[N:3](C)[CH:2]=S
bonds: broken C1-C2, N3-H4; formed C1-H4, C2-N3
reaction energy: -10.8 ± 0.8 kcal/mol

reactant: C/[CH:3]=[C:2](/O)[BH2:1]
product: C[C@H:3]1[BH:1][C@H:2]1O
bonds: broken B1-H4; formed B1-C3, C2-H4
reaction energy: 24.7 ± 0.4 kcal/mol

reactant: C#C[C@@](C)(O)[C@@:1](C)([OH:2])[O:3]C
product: C#CC(C)(O)[C:1](C)=[O:2].C[OH:3]
bonds: broken C1-O3, O2-H4; formed O3-H4
reaction energy: 11.8 ± 0.4 kcal/mol

reactant: C#C[C@@](C)(O)[C@@:1](OC)([CH3:2])[OH:3]
product: C#CC(C)(O)[C:1](OC)=[CH2:2].[OH2:3]
bonds: broken C1-O3, C2-H4; formed O3-H4
reaction energy: 20.9 ± 0.4 kcal/mol

reactant: CO[C@@](C)([C@](C)(O)[C:2]#[CH:1])[OH:3]
product: CO[C@@]1(C)[C@](C)(O)[C:2](=[CH2:1])[O:3]1
bonds: broken O3-H4; formed C1-H4, C2-O3
reaction energy: -10.0 ± 0.4 kcal/mol

reactant: C#C[C@@](C)(O)[C@@:1](OC)([CH3:2])[OH:3]
product: C#CC(C)(O)[C:1](OC)=[O:3].[CH4:2]
bonds: broken C1-C2, O3-H4; formed C2-H4
reaction energy: -1.1 ± 0.4 kcal/mol

reactant: CC1COC(=[S:2])C([CH3:1])=N1
product: CC1COC(=[SH+:2])C(=[CH2:1])[N-]1
bonds: broken C1-H3; formed S2-H3
reaction energy: 55.3 ± 2.1 kcal/mol

reactant: CC1=N[CH:1](C)COC1=[S:2]
product: CC1=C([SH:2])OC[C:1](C)=N1
bonds: broken C1-H3; formed S2-H3
reaction energy: 7.2 ± 0.6 kcal/mol

reactant: CC1COC(=S)C([CH3:1])=[N:2]1
product: CC1COC(=S)C(=[CH2:1])[NH:2]1
bonds: broken C1-H3; formed N2-H3
reaction energy: 9.2 ± 0.6 kcal/mol

reactant: CC1=N[CH:1](C)C[O:2][C:3]1=S
product: CC(/N=[C:1](/C)C[OH:2])=[C:3]=S
bonds: broken C1-H4, O2-C3; formed O2-H4
reaction energy: 29.4 ± 0.6 kcal/mol

reactant: CC1=NC(C)[CH2:1][O:2][C:3]1=S
product: C/C(=N/C(C)[CH:1]=[O:2])[CH:3]=S
bonds: broken C1-H4, O2-C3; formed C3-H4
reaction energy: 18.8 ± 0.6 kcal/mol

reactant: CC1=N[CH:1](C)[CH2:2][O:3]C1=S
product: C/C(=N/[C:1](C)=[CH2:2])C(=S)[OH:3]
bonds: broken C1-H4, C2-O3; formed O3-H4
reaction energy: 8.7 ± 0.6 kcal/mol

reactant: OB(O)C(CO[CH3:2])[CH:1]=[OH+]
product: OB(O)C(C[O+]=[CH2:2])[CH2:1]O
bonds: broken C2-H3; formed C1-H3
reaction energy: 7.4 ± 0.6 kcal/mol

reactant: CO[CH2:3][CH:1](B(O)O)[CH:2]=[OH+]
product: CO[CH:3]([CH2:1]B(O)O)[CH:2]=[OH+]
bonds: broken C1-C2, C3-H4; formed C1-H4, C2-C3
reaction energy: 0.1 ± 0.6 kcal/mol

reactant: OB(O)[CH:1](C=[OH+:2])[CH2:3][O:4][CH3:5]
product: OB(O)/[CH:1]=C\[OH+:2][CH3:5].[CH2:3]=[O:4]
bonds: broken C1-C3, O4-C5; formed O2-C5
reaction energy: 16.2 ± 0.6 kcal/mol

reactant: OB(O)C(C=[OH+])[CH2:1][O:2][CH3:3]
product: OB(O)C(C=[OH+])[CH:1]=[O:2].[CH4:3]
bonds: broken C1-H4, O2-C3; formed C3-H4
reaction energy: 4.8 ± 0.6 kcal/mol

reactant: C[C:1](CCC[SiH3:3])=[NH:2]
product: C[CH:1]1CCC[SiH2:3][NH:2]1
bonds: broken Si3-H4; formed C1-H4, N2-Si3
reaction energy: -30.2 ± 0.5 kcal/mol

reactant: [SiH3]CCCC([CH3:1])=[NH:2]
product: [SiH3]CCCC(=[CH2:1])[NH2:2]
bonds: broken C1-H3; formed N2-H3
reaction energy: 3.2 ± 0.5 kcal/mol

reactant: N=C(CC[CH2:2][SiH3:3])[CH3:1]
product: N=C(CC[CH3:2])[CH2:1][SiH3:3]
bonds: broken C1-H4, C2-Si3; formed C1-Si3, C2-H4
reaction energy: -1.6 ± 0.5 kcal/mol

reactant: N=[C:2](CCC[SiH3:3])[CH3:1]
product: N=[CH:2]CCC[SiH2:3][CH3:1]
bonds: broken C1-C2, Si3-H4; formed C1-Si3, C2-H4
reaction energy: -5.5 ± 0.5 kcal/mol

reactant: [SiH3]CCC[C:2]([CH3:1])=[NH:3]
product: [CH4:1].[SiH3]CCC[C:2]#[N:3]
bonds: broken C1-C2, N3-H4; formed C1-H4
reaction energy: 2.8 ± 0.5 kcal/mol

reactant: C[C:1](=[NH:2])[CH2:3]CC[SiH3]
product: C[C:1]#[N:2].[SiH3]CC[CH3:3]
bonds: broken C1-C3, N2-H4; formed C3-H4
reaction energy: 4.8 ± 0.5 kcal/mol